Easiest reactions found, calculated (gas phase, no zero-point energy; relative to separate molecules; products apart, ions in contact; closed-shell steps only)

{
  "reactant": "C1=C[C@@H]2N[C@@H]2S1.CSN(N)CF",
  "reactions_kcal_mol": [
    {
      "product": "CSN(CF)N[C@@H]1CS[C@H]2N[C@H]21",
      "barrier": 58.6,
      "reaction_energy": -14.7,
      "error": 0.8,
      "type": "addition"
    },
    {
      "product": "CSN(CF)N[C@H]1C[C@@H]2N[C@@H]2S1",
      "barrier": 79.4,
      "reaction_energy": -14.5,
      "error": 0.9,
      "type": "addition"
    }
  ]
}
{
  "reactant": "COC(=O)ON=C=S",
  "reactions_kcal_mol": [
    {
      "product": "COC(=O)OC1=NS1",
      "barrier": 17.0,
      "reaction_energy": -3.6,
      "error": 0.6
    },
    {
      "product": "COC(=O)OSC#N",
      "barrier": 33.4,
      "reaction_energy": -26.4,
      "error": 2.1,
      "type": "[1,3] shift of a group"
    }
  ]
}
{
  "reactant": "C=COC(Cl)=C=N",
  "reactions_kcal_mol": [
    {
      "product": "N=C1C[C@@H]2O[C@]12Cl",
      "barrier": 34.0,
      "reaction_energy": -5.2,
      "error": 0.5
    },
    {
      "product": "O=CCNC#CCl",
      "barrier": 47.5,
      "reaction_energy": -0.1,
      "error": 0.5,
      "type": "[3,3] sigmatropic shift"
    },
    {
      "product": "C=C.N#CC(=O)Cl",
      "barrier": 62.7,
      "reaction_energy": -22.7,
      "error": 2.1,
      "type": "loss of ethylene"
    },
    {
      "product": "C=COC1(Cl)C=N1",
      "barrier": 64.0,
      "reaction_energy": 4.8,
      "error": 0.5
    }
  ]
}
{
  "reactant": "C=C(C)C1NCC1=O",
  "reactions_kcal_mol": [
    {
      "product": "C=C(C)C=C=O.C=N",
      "barrier": 46.7,
      "reaction_energy": 15.8,
      "error": 2.1,
      "type": "retro-[2+2] cycloaddition"
    },
    {
      "product": "C=C(C)C=N.C=C=O",
      "barrier": 54.0,
      "reaction_energy": 9.7,
      "error": 0.6,
      "type": "retro-[2+2] cycloaddition"
    },
    {
      "product": "C=C(C)[C@@H]1[NH+]=C[C@@H]1[O-]",
      "barrier": 54.6,
      "reaction_energy": 50.6,
      "error": 0.6,
      "type": "[1,2] hydrogen shift"
    },
    {
      "product": "C=C(C)[C@@H]1N2C[C@@]12O",
      "barrier": 73.1,
      "reaction_energy": 28.1,
      "error": 0.6
    }
  ]
}
{
  "reactant": "COC(C)(Br)OC(C)C",
  "reactions_kcal_mol": [
    {
      "product": "Br.C=C(OC)OC(C)C",
      "barrier": 22.2,
      "reaction_energy": 24.0,
      "error": 0.7,
      "type": "loss of hydrogen bromide"
    },
    {
      "product": "CC(C)Br.COC(C)=O",
      "barrier": 42.4,
      "reaction_energy": -8.8,
      "error": 0.7
    },
    {
      "product": "CBr.CC(=O)OC(C)C",
      "barrier": 55.4,
      "reaction_energy": -10.6,
      "error": 0.7,
      "type": "loss of bromomethane"
    },
    {
      "product": "CC(=O)Br.COC(C)C",
      "barrier": 70.6,
      "reaction_energy": 7.8,
      "error": 0.6
    },
    {
      "product": "C=C(Br)OC(C)C.CO",
      "barrier": 73.5,
      "reaction_energy": 28.8,
      "error": 0.6,
      "type": "loss of methanol"
    },
    {
      "product": "C=C(Br)OC.CC(C)O",
      "barrier": 81.7,
      "reaction_energy": 28.7,
      "error": 0.6
    }
  ]
}
{
  "reactant": "CC(=O)[OH+]CC(C)C",
  "reactions_kcal_mol": [
    {
      "product": "CC(=[OH+])OCC(C)C",
      "barrier": 28.4,
      "reaction_energy": -18.3,
      "error": 0.3,
      "type": "[1,3] hydrogen shift"
    },
    {
      "product": "C.C[CH+]COC(C)=O",
      "barrier": 37.2,
      "reaction_energy": 31.6,
      "error": 0.3,
      "type": "loss of methane"
    },
    {
      "product": "C=C(O)[OH+]CC(C)C",
      "barrier": 83.0,
      "reaction_energy": 20.5,
      "error": 0.4,
      "type": "[1,3] hydrogen shift"
    }
  ]
}
{
  "reactant": "C=C(Cl)C(N)(F)C(=O)C#N",
  "reactions_kcal_mol": [
    {
      "product": "N/C(F)=C(\\Cl)CN=C=C=O",
      "barrier": 46.4,
      "reaction_energy": 41.0,
      "error": 0.7,
      "type": "[3,3] sigmatropic shift"
    },
    {
      "product": "N/C(F)=C(/Cl)CN=C=C=O",
      "barrier": 49.4,
      "reaction_energy": 44.2,
      "error": 0.7,
      "type": "[3,3] sigmatropic shift"
    },
    {
      "product": "C=C(Cl)C(=N)C(=O)C#N.F",
      "barrier": 51.8,
      "reaction_energy": 10.7,
      "error": 0.7,
      "type": "loss of hydrogen fluoride"
    },
    {
      "product": "C=C(Cl)C(=N)F.N=C=C=O",
      "barrier": 55.8,
      "reaction_energy": 54.7,
      "error": 0.7
    },
    {
      "product": "N[C@@]1(F)C(=O)C2=NC[C@]21Cl",
      "barrier": 85.9,
      "reaction_energy": 50.6,
      "error": 0.7
    },
    {
      "product": "C=C(Cl)C1(F)NC(=N)C1=O",
      "barrier": 88.9,
      "reaction_energy": 8.6,
      "error": 0.7
    }
  ]
}
{
  "reactant": "O=C1OOO[C@@H]2N[C@@H]12",
  "reactions_kcal_mol": [
    {
      "product": "O=CNC1OOC1=O",
      "barrier": 0.6,
      "reaction_energy": -126.7,
      "error": 0.6
    },
    {
      "product": "O=C/[NH+]=C\\C(=O)O[O-]",
      "barrier": 1.3,
      "reaction_energy": -84.9,
      "error": 2.1
    }
  ]
}